Loss of carbon dioxide: 12 computed examples (electronic energies, gas phase; products apart; closed-shell steps only; machine-learned potential, ±4 kJ/mol)

reaction energy, barrier in kJ/mol
N[C@@]12C[C@@H]1OC(=O)O2 | C=CC(N)=O.O=C=O | -137 | 172
O=C(O)Cc1ccc(C2CC2)s1 | C=C1CC=C(C2CC2)S1.O=C=O | 51 | 190
O=C(O)Cc1ccc(CCO)s1 | C=C1CC=C(CCO)S1.O=C=O | 58 | 195
C=Cc1ccc(CC(=O)O)s1 | C=CC1=CCC(=C)S1.O=C=O | 49 | 199
O=C(O)Cc1ccc(CCO)s1 | C=C1C=CC(CCO)S1.O=C=O | 46 | 277
O=C(O)c1ccc(C2CC2)s1 | O=C=O.c1csc(C2CC2)c1 | -9 | 279
O=C(O)c1ccc(OC(F)(F)F)s1 | FC(F)(F)Oc1cccs1.O=C=O | -15 | 282
O=C(O)c1ccc(C2CO2)s1 | O=C=O.c1csc(C2CO2)c1 | -9 | 283
O=C(O)Cc1ccc(-c2ccco2)s1 | Cc1ccc(-c2ccco2)s1.O=C=O | -31 | 311
O=C(O)Cc1ccc(-c2ccccc2)s1 | Cc1ccc(-c2ccccc2)s1.O=C=O | -30 | 313
O=C(O)Cc1ccc(C2CC2)s1 | Cc1ccc(C2CC2)s1.O=C=O | -29 | 315
O=C(O)Cc1ccc(CCO)s1 | Cc1ccc(CCO)s1.O=C=O | -30 | 320